Calculated reaction energies (gas phase, electronic energies; ±2 kJ/mol)

Reactions of C=C[C@@]1(F)C[C@]1(C)O

| product | reaction energy (kJ/mol) | kind |
|---|---|---|
| C/C=C(\F)CC(C)=O | -109 |  |